Computed reactions, easiest found (gas phase, electronic energies; products apart; closed-shell steps only; machine-learned potential)

Start: C1CCC(C2CO2)C1

| product | barrier (kcal/mol) | reaction energy (kcal/mol) | kind |
|---|---|---|---|
| O=CCC1CCCC1 | 60.6 ± 2.0 | -22.0 ± 0.3 |  |
| CC(=O)C1CCCC1 | 61.1 ± 2.0 | -29.1 ± 0.3 |  |
| OCC=C1CCCC1 | 61.9 ± 0.3 | -12.0 ± 0.3 |  |
| C1=C\COCCCC/1 | 90.4 ± 2.0 | -1.6 ± 0.3 |  |

Start: CO[C@]12C=NC[C@H]1[C@H]2SC

| product | barrier (kcal/mol) | reaction energy (kcal/mol) | kind |
|---|---|---|---|
| COC1=CN=CCC1SC | 47.4 ± 0.7 | -15.2 ± 0.7 |  |
| COC1=CN=CC1[CH-][SH+]C | 72.9 ± 0.8 | 43.5 ± 0.7 |  |
| CO[C@]12[C]NC[C@H]1[C@H]2SC | 77.7 ± 0.7 | 28.7 ± 0.7 | [1,2] hydrogen shift |
| COC1=C(SC)CCN=C1 | 83.9 ± 0.7 | -12.9 ± 0.7 |  |

Start: C#CN(C)/C(C)=C/OC

| product | barrier (kcal/mol) | reaction energy (kcal/mol) | kind |
|---|---|---|---|
| C=C=NC.CC#COC | 69.8 ± 0.6 | 25.4 ± 0.6 |  |
| C#CN(C)C(C)(C)C=O | 74.7 ± 2.1 | -19.5 ± 0.6 | [1,3] shift of a group |
| C=C1C(OC)=C(C)N1C | 81.5 ± 0.6 | -11.7 ± 0.6 |  |

Start: NC[C@H]1CC[C@@H](C(N)=O)C1

| product | barrier (kcal/mol) | reaction energy (kcal/mol) | kind |
|---|---|---|---|
| N=C(O)[C@@H]1CC[C@H](CN)C1 | 45.7 ± 0.7 | 11.3 ± 0.7 | [1,3] hydrogen shift |
| N=C=O.NCC1CCCC1 | 86.3 ± 0.7 | 17.7 ± 0.7 | loss of isocyanic acid |

Start: CC=C=CC(C)(C)OC

| product | barrier (kcal/mol) | reaction energy (kcal/mol) | kind |
|---|---|---|---|
| C/C=C/C=C(C)C.C=O | 43.0 ± 0.4 | -4.2 ± 0.4 | loss of formaldehyde |
| CC#CC=C(C)C.CO | 68.2 ± 0.4 | 11.5 ± 0.4 | loss of methanol |
| CCC1=CC(C)(OC)C1 | 98.1 ± 0.5 | -4.9 ± 0.4 |  |
| CO[C@]1(C)C=C[C@H](C)C1 | 108.9 ± 0.4 | -26.5 ± 0.4 |  |

Start: C#C[C@H](F)[C@]1(C)CO1

| product | barrier (kcal/mol) | reaction energy (kcal/mol) | kind |
|---|---|---|---|
| C#C[C@H](F)[C@@H](C)C=O | 61.8 ± 2.1 | -18.9 ± 0.6 |  |
| C#C/C(F)=C(/C)CO | 61.9 ± 0.6 | -13.0 ± 0.6 |  |
| C#CC(F)C(=C)CO | 65.2 ± 0.6 | -6.4 ± 0.6 |  |

Start: C/C([SiH3])=C(\C)OCF

| product | barrier (kcal/mol) | reaction energy (kcal/mol) | kind |
|---|---|---|---|
| CO/C(C)=C(/C)[SiH2]F | 50.7 ± 0.6 | -47.0 ± 0.6 |  |
| CC(=O)C(C)([SiH3])CF | 74.5 ± 0.6 | -14.4 ± 0.6 | [1,3] shift of a group |
| C/C=C(\C)[SiH3].O=CF | 90.8 ± 0.6 | -0.6 ± 0.6 |  |

Start: CN1CN=CCC1(C)C

| product | barrier (kcal/mol) | reaction energy (kcal/mol) | kind |
|---|---|---|---|
| C[NH+]1C[N-]C=CC1(C)C | 56.8 ± 0.7 | 35.6 ± 0.7 | hydrogen shift |
| C=NCCC(C)(C)N=C | 66.1 ± 0.7 | 16.5 ± 0.6 |  |
| CC1CC=NCN(C)C1 | 119.8 ± 0.8 | 6.4 ± 0.6 |  |